Computed reactions, easiest found (gas phase, electronic energies; reactants and products apart; from a machine-learned potential)

{
 "reactant": "CCC(=O)C/C=C(\\N)C#N",
 "reactions_kcal_mol": [
  {
   "product": "CC[C@@]1(O)C[C@@H]1C(=N)C#N",
   "barrier": 45.9,
   "reaction_energy": 20.4,
   "error": 0.7
  },
  {
   "product": "CC/C(O)=C\\C=C(/N)C#N",
   "barrier": 65.5,
   "reaction_energy": 8.8,
   "error": 0.7,
   "type": "[1,3] hydrogen shift"
  },
  {
   "product": "CCC(=O)CC#CC#N.N",
   "barrier": 122.3,
   "reaction_energy": 35.2,
   "error": 2.1,
   "type": "loss of ammonia"
  }
 ]
}

{
 "reactant": "C/C(O)=C(\\C)OCl",
 "reactions_kcal_mol": [
  {
   "product": "CC(=O)C(C)=O.Cl",
   "barrier": 0.3,
   "reaction_energy": -43.1,
   "error": 0.5,
   "type": "loss of hydrogen chloride"
  },
  {
   "product": "C=C=C(C)O.OCl",
   "barrier": 74.5,
   "reaction_energy": 36.8,
   "error": 0.5
  }
 ]
}

{
 "reactant": "CC1CC=C(O)OC1",
 "reactions_kcal_mol": [
  {
   "product": "C=CC.C=CC(=O)O",
   "barrier": 45.0,
   "reaction_energy": 12.5,
   "error": 0.3,
   "type": "retro-[4+2] cycloaddition"
  },
  {
   "product": "CC(CO)CC=C=O",
   "barrier": 48.6,
   "reaction_energy": 13.8,
   "error": 0.3
  },
  {
   "product": "CC1CCC(=O)OC1",
   "barrier": 51.5,
   "reaction_energy": -17.3,
   "error": 0.3,
   "type": "[1,3] hydrogen shift"
  }
 ]
}

{
 "reactant": "C=CC(=C)C(O)(P)CC",
 "reactions_kcal_mol": [
  {
   "product": "CCC(O)(P)C1=CCC1",
   "barrier": 42.3,
   "reaction_energy": 5.8,
   "error": 0.6,
   "type": "ring closure (ring of 4)"
  },
  {
   "product": "C/C=C1/CPC1(O)CC",
   "barrier": 46.0,
   "reaction_energy": -10.1,
   "error": 2.1
  },
  {
   "product": "C=C1CCPC1(O)CC",
   "barrier": 50.6,
   "reaction_energy": -21.6,
   "error": 0.6
  },
  {
   "product": "C=C[C@@]1(C)P[C@@]1(O)CC",
   "barrier": 51.7,
   "reaction_energy": -4.4,
   "error": 2.1
  },
  {
   "product": "C=CC(=C)C(=P)CC.O",
   "barrier": 53.6,
   "reaction_energy": 6.7,
   "error": 0.6,
   "type": "loss of water"
  },
  {
   "product": "C=C=CC.CCC(=O)P",
   "barrier": 60.4,
   "reaction_energy": 21.1,
   "error": 0.7
  },
  {
   "product": "C=C[C@@]1(C)O[C@]1(P)CC",
   "barrier": 69.5,
   "reaction_energy": 7.7,
   "error": 0.6
  },
  {
   "product": "C=CC(=C)C(=O)CC.P",
   "barrier": 73.0,
   "reaction_energy": 8.8,
   "error": 0.7
  }
 ]
}

{
 "reactant": "C[C@@]12CO[C@@H]1S2.NCC(=O)CP",
 "reactions_kcal_mol": [
  {
   "product": "CC1(SPCC(=O)CN)COC1",
   "barrier": 38.5,
   "reaction_energy": -36.0,
   "error": 0.8
  },
  {
   "product": "C[C@@]1(SC(=O)CN)CO[C@@H]1CP",
   "barrier": 58.7,
   "reaction_energy": -31.9,
   "error": 0.8
  }
 ]
}

{
 "reactant": "CN[C@@H](C)/C(Cl)=C(/Cl)[C@H]1CO1",
 "reactions_kcal_mol": [
  {
   "product": "CN[C@@H](C)[C@H](Cl)/C(Cl)=C\\C=O",
   "barrier": 52.0,
   "reaction_energy": -25.0,
   "error": 2.1
  },
  {
   "product": "CN[C@@H](C)[C@@H](Cl)/C(Cl)=C\\C=O",
   "barrier": 60.0,
   "reaction_energy": -23.5,
   "error": 2.2
  },
  {
   "product": "CNC(C)/C(Cl)=C(/Cl)C(C)=O",
   "barrier": 63.7,
   "reaction_energy": -28.7,
   "error": 2.2
  }
 ]
}

{
 "reactant": "O=C(CF)P1CC1",
 "reactions_kcal_mol": [
  {
   "product": "FCC1=PCCO1",
   "barrier": 41.8,
   "reaction_energy": -3.6,
   "error": 0.5,
   "type": "[1,3] shift of a group"
  },
  {
   "product": "C=C/P=C(\\O)CF",
   "barrier": 48.7,
   "reaction_energy": 9.4,
   "error": 0.5
  },
  {
   "product": "O/C(=C/F)P1CC1",
   "barrier": 69.1,
   "reaction_energy": 12.8,
   "error": 0.5,
   "type": "[1,3] hydrogen shift"
  },
  {
   "product": "C=C1OCCP1F",
   "barrier": 72.0,
   "reaction_energy": -27.6,
   "error": 2.1
  }
 ]
}

{
 "reactant": "COCNC=O.ClC1=C=NCN1",
 "reactions_kcal_mol": [
  {
   "product": "COCN(C=O)C1(Cl)C=NCN1",
   "barrier": 6.4,
   "reaction_energy": -72.2,
   "error": 0.8,
   "type": "addition"
  },
  {
   "product": "COCC1=NCNC1(Cl)OC=N",
   "barrier": 44.4,
   "reaction_energy": -58.4,
   "error": 0.9
  }
 ]
}